Computed barriers and reaction energies (gas phase, no zero-point energy; products apart; closed-shell steps only)

reactant: C[C@H:3]1N=[CH:2]C(=[CH2:1])[C@@H:4]1C
product: C/[CH:3]=N/[CH:2]1/C(=[CH:4]/C)[CH2:1]1
bonds: broken C3–C4; formed C1–C2
barrier: 74.5 ± 2.1 kcal/mol
reaction energy: 38.5 ± 0.6 kcal/mol

reactant: N=C(/N=C(/O)F)[C:2](=[NH:1])[SiH3:3]
product: N=C(/N=C(/O)F)[C:2][NH:1][SiH3:3]
bonds: broken C2–Si3; formed N1–Si3
barrier: 39.1 ± 0.6 kcal/mol
reaction energy: 24.8 ± 0.6 kcal/mol

reactant: N=C([SiH3])C(=N)/[N:1]=C(\F)[OH:2]
product: N=C([SiH3])C(=N)[NH:1]C(F)=[O:2]
bonds: broken O2–H3; formed N1–H3
barrier: 41.2 ± 0.7 kcal/mol
reaction energy: -15.7 ± 0.6 kcal/mol

reactant: N=C([SiH3])C(=N)/N=[C:1](/[OH:2])[F:3]
product: N=C([SiH3])C(=N)N=[C:1]=[O:2].[FH:3]
bonds: broken C1–F3, O2–H4; formed F3–H4
barrier: 44.7 ± 0.6 kcal/mol
reaction energy: -6.2 ± 0.6 kcal/mol

reactant: N=[C:3](/N=[C:4](/O)F)[C:2]([SiH3])=[NH:1]
product: N=[C:3]=N[CH:4](O)F.[SiH3][C:2]#[N:1]
bonds: broken N1–H5, C2–C3; formed C4–H5
barrier: 55.3 ± 0.7 kcal/mol
reaction energy: 5.2 ± 0.6 kcal/mol

reactant: N=C(C(/N=[C:3](/O)F)=[NH:2])[SiH3:1]
product: N=C1/C(=N/[CH:3](O)F)[NH:2][SiH2:1]1
bonds: broken Si1–H4; formed Si1–N2, C3–H4
barrier: 84.1 ± 0.6 kcal/mol
reaction energy: -14.8 ± 0.6 kcal/mol